Addition, calculated (electronic energies, gas phase; relative to separate molecules; machine-learned potential, ±0.7 kcal/mol)

reaction energy, barrier in kcal/mol
- C=CC(=O)CP(C)C.CBC → CB(C)C(C)C(=O)CP(C)C: -35, 5
- BO.CC(=O)/C=C\F → C/C(=C/CF)OBO: -54, 15
- C=CC(=O)CC.NN → CC/C(O)=C/CNN: -13, 16
- CC1=CNC1=S.FC(F)=S → C=C1C(=S)NC1C(F)(F)S: -33, 27
- CC#C/N=C/P.FC1=CN=[PH]=C1F → C=C=C(/N=C/P)C1NPC(F)=C1F: -17, 32
- C#N.CC(=O)/C=C/NC(C)=O → CC(=O)/N=C/C(C=N)C(C)=O: 4, 33
- C=CC(=O)CS(C)=O.NN → CS(=O)CC(=O)CCNN: -19, 37
- C=CC(=O)CC#N.[SiH4] → N#CC/C(O)=C/C[SiH3]: -23, 37
- C=CC(=O)C[SiH3].P → O=C(C[SiH3])CCP: -25, 38
- CC(=O)/C=C/S.Oc1ccccc1 → CC(=O)[C@H](C=S)[C@H]1C=CC(O)=CC1: 14, 42
- C=CC(C)=O.C=CC=C → C=C=CCC(C)(O)C=C: 3, 47
- C=CC(=O)CCN.S → NCCC(=O)CCS: -21, 51
- C=CC(=O)CCC(C)=O.CNC → CNCC/C=C(\O)CCC(C)=O: -14, 52
- CC(=O)/C=C/C(C)=O.c1c[nH]cn1 → CC(=O)CC(C(C)=O)n1ccnc1: -19, 53
- CC(=O)/C=C\CCl.Oc1ccccc1 → CC(=O)[C@H](/C=C/Cl)[C@@H]1C=CC=C[C@H]1O: 16, 54